Calculated reactions, lowest barriers found (gas phase, electronic energies; products apart; ±0.7 kcal/mol)

reaction, barrier, reaction energy (kcal/mol)
CC/C(=C/[SiH3])OC#CC=N -> CC=C=C[SiH3].N=CC=C=O | 40 | -6
CC/C(=C/[SiH3])OC#CC=N -> C#CCC.N=CC#CO[SiH3] | 47 | +9
CC/C(=C/[SiH3])OC#CC=N -> CC/C(=C/[SiH3])NC=C=C=O | 64 | -32